Calculated reaction path (electronic energies, gas phase; machine-learned potential, ±0.02 eV)

OCC(=S)OCBr → O=C(CO)SCBr ([1,3] shift of a group)

12
reactant, positions in Å
C -1.057 0.177 -1.270
C -0.380 -0.118 0.043
S -1.155 -0.509 1.412
O 0.946 0.006 -0.119
C 1.783 -0.160 0.994
O -2.440 -0.007 -1.250
Br 1.891 1.463 2.047
H -0.806 1.210 -1.528
H -0.601 -0.469 -2.024
H 1.418 -0.940 1.653
H 2.775 -0.349 0.607
H -2.689 -0.212 -0.338

12
transition state, 2.29 eV above the reactant
C -1.053 0.249 -1.470
C -0.215 0.004 -0.227
S -0.889 -0.582 1.187
O 1.008 0.238 -0.332
C 1.677 -0.208 1.611
O -2.437 0.104 -1.310
Br 1.947 1.541 2.162
H -0.866 1.273 -1.791
H -0.653 -0.419 -2.238
H 1.310 -0.833 2.402
H 2.457 -0.610 0.989
H -2.599 -0.665 -0.757

12
product, -0.45 eV relative to the reactant
C -0.908 0.215 -1.608
C 0.169 0.126 -0.541
S -0.478 -0.188 1.093
O 1.338 0.253 -0.788
C 1.083 -0.198 1.955
O -2.196 -0.093 -1.139
Br 1.626 1.560 2.581
H -0.926 1.247 -1.956
H -0.593 -0.416 -2.440
H 0.988 -0.826 2.831
H 1.866 -0.543 1.288
H -2.278 -1.045 -1.052

Bond lengths, start to saddle to product (Å; atoms in order): O4–C5 1.40, 2.10, 2.79; S3–C5 2.99, 2.63, 1.78